Lowest calculated barriers found (gas phase, electronic energies; relative to separate molecules)

From ClC#CC1=NOO1.S=C1CC2=C1OO2
  S=C1C[C@]23OO[C@]12C(Cl)=C=C1OON13   barrier 9.1 ± 1.0 kcal/mol   energy change -52.8 ± 1.0 kcal/mol

From C=C(N)C1(C=O)ONC1=S
  C=C([NH3+])C1(C=O)ON=C1[S-]   barrier 28.8 ± 0.7 kcal/mol   energy change 9.7 ± 0.7 kcal/mol
  N=C1CSC(=N)C1(O)C=O   barrier 29.9 ± 2.1 kcal/mol   energy change -63.4 ± 0.7 kcal/mol
  C=C(N)/C(=C/O)ON=C=S   barrier 34.9 ± 0.8 kcal/mol   energy change 1.5 ± 0.7 kcal/mol
  CC(=[NH2+])C1(C=O)ON=C1[S-]   barrier 37.3 ± 0.7 kcal/mol   energy change 0.7 ± 0.7 kcal/mol
  N=C1C[C@H](O)[C@@]12ONC2=S   barrier 52.6 ± 0.7 kcal/mol   energy change 6.2 ± 0.7 kcal/mol